Computed reactions and their energies (gas phase, no zero-point energy; reactants and products apart; machine-learned potential, ±0.6 kcal/mol)

{
 "reactant": "N[SiH2]Cl.c1ccoc1",
 "reactions_kcal_mol": [
  {
   "product": "N[Si@@H](Cl)[C@@H]1C=CCO1",
   "reaction_energy": -8,
   "type": "addition"
  },
  {
   "product": "N[SiH2][C@@H]1C=CO[C@@H]1Cl",
   "reaction_energy": 25
  },
  {
   "product": "Cl.N[SiH2]c1ccco1",
   "reaction_energy": 24
  },
  {
   "product": "Cl.N[SiH2]c1ccoc1",
   "reaction_energy": 23
  },
  {
   "product": "N[C@@H]1C=CO[C@@H]1[SiH2]Cl",
   "reaction_energy": 18
  }
 ]
}